Loss of formic acid, calculated (gas phase, no zero-point energy; products apart; closed-shell steps only; machine-learned potential, ±0.5 kcal/mol)

(reaction energy, barrier; kcal/mol)
NNC(N)(F)OC=O → N/N=C(\N)F.O=CO: 7.8, 12.4
O=CC(Cl)CO → C=CCl.O=CO: 4.6, 66.6
C=C1C=CC(OC=O)CC1 → C=C1C=C=CCC1.O=CO: 57.9, 68.8
OC(O)C(=C=CS)CS → O=CO.SC=C=CCS: 1.9, 73.7